Calculated reactions (gas phase, electronic energies; relative to separate molecules; closed-shell steps only; from a machine-learned potential)

CC(C)(C)CC(=O)Br
1. Br.CC(C)(C)C=C=O; activation energy 162 ± 2 kJ/mol
2. C=C(C)C.C=C(O)Br; activation energy 269 ± 2 kJ/mol
3. Br.CC1(C)CC(=O)C1; activation energy 275 ± 2 kJ/mol
4. CC(C)(C)CBr.[C-]#[O+]; activation energy 319 ± 3 kJ/mol
5. CC(C)(C)/C=C(/O)Br; activation energy 325 ± 2 kJ/mol
6. CC(C)(C)/C=C(\O)Br; activation energy 339 ± 2 kJ/mol
7. CC(C)(C)C(Br)C=O; activation energy 344 ± 2 kJ/mol

C=C(C(C)=N)N(O)CO
1. C=O.CC(=N)/C(C)=N/O; activation energy 180 ± 3 kJ/mol
2. C/C(N)=C1/COCN1O; activation energy 244 ± 3 kJ/mol
3. C=C(/N=C\O)C(C)=N.O; activation energy 269 ± 3 kJ/mol

O=CC(/C=C\C(=O)O)C(F)F
1. O=C1OC(O)=CCC1C(F)F; activation energy 276 ± 3 kJ/mol
2. C=CC(C=O)C(F)F.O=C=O; activation energy 306 ± 3 kJ/mol

OCOCOCc1ccc(C(F)(F)F)cc1
1. C=O.OCOCc1ccc(C(F)(F)F)cc1; activation energy 222 ± 5 kJ/mol

NC(=O)C1CP1
1. N[C@]1(O)[C@H]2CP21; activation energy 170 ± 2 kJ/mol
2. N=C(O)C1CP1; activation energy 192 ± 2 kJ/mol
3. NC(=O)CC=P; activation energy 251 ± 2 kJ/mol
4. C=P/C=C(/N)O; activation energy 269 ± 2 kJ/mol
5. C1CP1.N=C=O; activation energy 316 ± 2 kJ/mol
6. CPC1OC1=N; activation energy 337 ± 2 kJ/mol

CS(=O)COCOCC(=O)O
1. C[S+](O)[CH-]OCOCC(=O)O; activation energy 208 ± 3 kJ/mol
2. [CH2-][S+](O)COCOCC(=O)O; activation energy 227 ± 3 kJ/mol
3. C=C(O)O.CS(=O)COC=O; activation energy 295 ± 3 kJ/mol
4. CS(=O)COCOC=C(O)O; activation energy 332 ± 3 kJ/mol
5. O=COCC(=O)O.[CH2-][S+](C)O; activation energy 375 ± 9 kJ/mol

C[C@H]1OC[C@H]1S.C[SiH]1SC1=S
1. C[C@H]1OC[C@H]1SC(=S)[Si@@H](C)S; activation energy 63 ± 3 kJ/mol

C=CC=C.COCOC
1. C/C=C\CC(OC)OC; activation energy 222 ± 9 kJ/mol
2. C/C=C\CCOCOC; activation energy 239 ± 9 kJ/mol
3. C=CC(=C)COC.CO; activation energy 387 ± 2 kJ/mol